Easiest reactions found, calculated (gas phase, electronic energies; relative to separate molecules)

CC(N)=C=O.[CH2-][S+](C)C
* C/C(N)=C(\[O-])C[S+](C)C, reaction energy -144 ± 3 kJ/mol, barrier 3 ± 3 kJ/mol

---

C/C=C1/CCNC1=O
* C=CC1=C(O)NCC1, reaction energy +97 ± 2 kJ/mol, barrier 173 ± 2 kJ/mol
* C/C=C1/CCN=C1O, reaction energy +48 ± 2 kJ/mol, barrier 211 ± 2 kJ/mol
* CCC1=C([O-])[NH+]=CC1, reaction energy +144 ± 2 kJ/mol, barrier 340 ± 3 kJ/mol
* C/C=C1/[CH-]C[NH2+]C1=O, reaction energy +301 ± 9 kJ/mol, barrier 354 ± 2 kJ/mol
* C=CC(=C=O)CCN, reaction energy +152 ± 2 kJ/mol, barrier 354 ± 2 kJ/mol
* C/C=C/CCN=C=O, reaction energy +49 ± 2 kJ/mol, barrier 392 ± 3 kJ/mol
* C/C=C(\C=O)CC=N, reaction energy +123 ± 2 kJ/mol, barrier 397 ± 2 kJ/mol